Calculated reactions (gas phase, electronic energies; relative to separate molecules; closed-shell steps only; machine-learned potential)

# C=C(N=N)SCC

| product | barrier (kcal/mol) | kind |
|---|---|---|
| C=[C-][SH+]CC.N#N | 36.4 ± 0.5 | loss of nitrogen |
| CC/[S+]=C(\C)N=[N-] | 45.3 ± 0.5 | [1,4] hydrogen shift |
| C=C.CC(=S)N=N | 46.9 ± 0.5 | loss of ethylene |
| C=C.C=C(S)N=N | 73.8 ± 2.1 | loss of ethylene |

# C=C=C1C=CC=C=N1

| product | barrier (kcal/mol) | kind |
|---|---|---|
| C=C=C=C/C=C\C#N | 7.4 ± 2.1 | ring opening |
| C=Cc1ccc#cn1 | 90.5 ± 2.1 | [1,5] hydrogen shift |

# C=N[C@@H]1ON[C@@H]1CBr

| product | barrier (kcal/mol) | kind |
|---|---|---|
| C=[N+]=CC(CBr)N[O-] | 43.8 ± 2.1 | ring opening |
| C/N=C\ON/C=C\Br | 51.3 ± 0.6 |  |
| [O-][NH+]1CN=CC1CBr | 52.5 ± 2.1 | [2,3] sigmatropic shift |
| C/N=C\O/N=C/CBr | 53.3 ± 2.1 |  |
| BrCC1C=NCON1 | 55.8 ± 2.1 | [1,3] shift of a group |

# S=CC1C=NCC1

| product | barrier (kcal/mol) | kind |
|---|---|---|
| S[C@@H]1[C@@H]2CC=N[C@H]12 | 38.0 ± 0.5 |  |
| C1=N[C@@H]2SC[C@@H]2C1 | 49.5 ± 0.5 |  |
| S/C=C1\C=NCC1 | 54.1 ± 0.5 | [1,3] hydrogen shift |
| C1=CCN=C1.C=S | 64.1 ± 2.1 |  |

# C=CC/N=C/C.FC1=CSCC1

| product | barrier (kcal/mol) | kind |
|---|---|---|
| C=C/C=N/[C@@H](C)[C@@H]1SCC[C@H]1F | 33.6 ± 0.8 | addition |
| C=CCN[C@@H](C)[C@@H]1SCC=C1F | 33.8 ± 0.8 | addition |
| C=CCN(C=C)[C@@H]1SCC[C@H]1F | 40.7 ± 0.9 | addition |

# C=CC1(CCl)CC=CC=N1

| product | barrier (kcal/mol) | kind |
|---|---|---|
| ClC[C@@]12C[C@H]3C=CN1[C@@H]2C3 | 33.1 ± 0.7 |  |
| C=C/C=C\N=C(\C=C)CCl | 43.8 ± 0.7 | ring opening |
| C=CC1C=CN=C(CCl)C1 | 45.9 ± 0.7 | [1,5] shift of a group |
| C=CC1(CCl)C=CC=CN1 | 48.8 ± 0.7 | [1,5] hydrogen shift |
| C=CC1=NC=CC(CCl)C1 | 54.2 ± 0.7 | [1,5] shift of a group |
| C=CC1C=NC(CCl)=CC1 | 56.6 ± 0.7 | [3,3] sigmatropic shift |
| ClC[C@@]12C=C[C@@H](C=N1)CC2 | 60.1 ± 0.7 |  |
| C[C@@H]1[C@@H]2C=C[C@@]1(CCl)N=C2 | 68.3 ± 0.7 |  |

# CC(=O)C(CNN)OO

| product | barrier (kcal/mol) | kind |
|---|---|---|
| C[C@@]1(O)NNC[C@H]1OO | 34.1 ± 0.6 |  |
| C=C(O)C(CNN)OO | 70.5 ± 0.6 | [1,3] hydrogen shift |

# CC(=S)C(=O)C#CCO

| product | barrier (kcal/mol) | kind |
|---|---|---|
| C=C1SC1(O)C#CCO | 48.4 ± 0.7 |  |
| CC1=[S+]C(C[O-])=CC1=O | 52.2 ± 2.1 |  |
| CC(=S)C(O)=C=C1CO1 | 58.7 ± 0.6 |  |
| CC(=S)C(O)=C=C=CO | 60.0 ± 0.6 | [1,5] hydrogen shift |

# C=C/N=C/C1(C)CC1

| product | barrier (kcal/mol) | kind |
|---|---|---|
| CC1=CN=CCCC1 | 57.4 ± 2.1 | [1,5] shift of a group |
| C/C=N/[C@@H]1[C@H]2C[C@@]21C | 87.6 ± 0.6 |  |

# N[C@H]1O[C@@H](O)O1

| product | barrier (kcal/mol) | kind |
|---|---|---|
| NC=O.O=CO | 18.8 ± 0.4 | retro-[2+2] cycloaddition |
| NC(O)OC=O | 44.9 ± 0.5 |  |

# CC(O)C(=S)OCN

| product | barrier (kcal/mol) | kind |
|---|---|---|
| CC(O)C(=O)SCN | 29.9 ± 0.6 | [1,3] shift of a group |
| C=CC(=S)OCN.O | 81.7 ± 0.6 | loss of water |

# CC1=COC(C)SN1S

| product | barrier (kcal/mol) | kind |
|---|---|---|
| C/C(C=O)=N\S.CC=S | 35.0 ± 0.6 | retro-[4+2] cycloaddition |
| C/C(C=O)=N/S.CC=S | 41.6 ± 0.6 | retro-[4+2] cycloaddition |
| C/C(=N/S)[C@@H]1O[C@H](C)S1 | 50.6 ± 2.1 | [1,3] shift of a group |
| CC1=[N+]([S-])SC(C)OC1 | 53.8 ± 0.6 | [1,4] hydrogen shift |
| C=CSN(S)/C(C)=C\O | 67.2 ± 0.7 |  |